Easiest reactions found, calculated (gas phase, no zero-point energy; products apart; ±2 kJ/mol)

**O[C@H](F)O[C@H]1C=CC1**
* C=C/C=C/OC(O)F, activation energy 122 kJ/mol, reaction energy -46 kJ/mol
* F.O=COC1C=CC1, activation energy 147 kJ/mol, reaction energy 2 kJ/mol
* O=CF.OC1C=CC1, activation energy 185 kJ/mol, reaction energy 42 kJ/mol
* C1=CCC1.O=C(O)F, activation energy 219 kJ/mol, reaction energy -25 kJ/mol
* C1=CC=C1.OC(O)F, activation energy 351 kJ/mol, reaction energy 218 kJ/mol

**C=CC(N)(O)CC=O**
* C=CC(=N)O.C=CO, activation energy 152 kJ/mol, reaction energy 64 kJ/mol
* C=CC(=O)CC=O.N, activation energy 163 kJ/mol, reaction energy 28 kJ/mol
* C=C[C@]1(N)C[C@H](O)O1, activation energy 217 kJ/mol, reaction energy 33 kJ/mol
* C=C[C@]1(O)C[C@H](O)N1, activation energy 230 kJ/mol, reaction energy 49 kJ/mol
* C=CC(=N)CC=O.O, activation energy 237 kJ/mol, reaction energy 43 kJ/mol
* C[C@H]1OC=C[C@@]1(N)O, activation energy 277 kJ/mol, reaction energy -22 kJ/mol
* NC1(O)C=COCC1, activation energy 277 kJ/mol, reaction energy -29 kJ/mol
* C[C@H]1O[C@]1(N)CC=O, activation energy 290 kJ/mol, reaction energy 28 kJ/mol